Calculated barriers for different R in [R]C1CO1 with borohydride (electronic energies, gas phase; relative to the pair in contact; products in contact; lowest routes found; from a machine-learned potential, ±2 kJ/mol)

R = 2-furyl: [BH4-].c1coc(C2CO2)c1 → B.[O-]CCc1ccco1

| R | barrier relative to R = H (kJ/mol) | reaction energy (kJ/mol) |
|---|---|---|
| H | 0 | 18 |
| 2-furyl | 5 | 19 |
| 4-chlorophenyl | 18 | 30 |
| ethyl | 19 | 42 |
| isopropenyl | 23 | 33 |
| methylsulfonyl | 26 | 57 |
| acetoxy | 35 | 44 |
(R = H: 79 kJ/mol)